Retro-[2+2] cycloaddition, calculated barrier and reaction energy (gas phase, electronic energies; products apart; closed-shell steps only; machine-learned potential)

(barrier, reaction energy; kJ/mol)
CC(=O)C1(CCl)CON1 | C=O.CC(=O)C(=N)CCl | 168 ± 9 | -125 ± 3
CN(C)C(O)C1=NCC1 | C=C.CN(C)C(O)C#N | 243 ± 9 | 23 ± 3
CO[C@@H]1C[C@H](F)N1 | C=COC.N=CF | 243 ± 2 | 54 ± 2
C/N=C1/COC1(S)OC | C=C=NC.COC(=O)S | 277 ± 3 | -36 ± 3
C[C@@H]1C[C@@H]([SiH3])C1(C)C | C=CC.CC(C)=C[SiH3] | 286 ± 9 | 81 ± 2
C[C@@H]1C[C@@]2(C=S)CC[C@@]12C | C=CC.CC1=C(C=S)CC1 | 290 ± 9 | 84 ± 3